Calculated reactions, lowest barriers found (gas phase, no zero-point energy; reactants and products apart; closed-shell steps only; machine-learned potential)

**N=C=C=CCN.SSC/N=C\Br**
1. N=C(C#CCN)C(Br)NCSS; Ea = 128 ± 4 kJ/mol   reaction energy -106 ± 4 kJ/mol  (addition)
2. NCC=C=C(N)C(Br)/N=C\SS; Ea = 162 ± 4 kJ/mol   reaction energy -117 ± 4 kJ/mol  (addition)
3. NC[C@@H]1C#CNN(CSS)[C@@H]1Br; Ea = 234 ± 4 kJ/mol   reaction energy 141 ± 4 kJ/mol  ([4+2] cycloaddition)

**C[BH2-]O/C(CCN)=[O+]\C(C)=O**
1. BOC(=O)CCN.CC(C)=O; Ea = 172 ± 3 kJ/mol   reaction energy -54 ± 3 kJ/mol  (loss of acetone)
2. CBO/C(=C\CN)OC(C)=O.[H][H]; Ea = 178 ± 3 kJ/mol   reaction energy 13 ± 3 kJ/mol  (loss of hydrogen)

**C=C=CSC(=C=S)CCC**
1. C#CCC(=S)C(=S)CCC; Ea = 128 ± 3 kJ/mol   reaction energy -22 ± 3 kJ/mol  ([3,3] sigmatropic shift)

**O/C(OCF)=C1/CO1**
1. C=C(O)C(=O)OCF; Ea = 102 ± 9 kJ/mol   reaction energy -251 ± 2 kJ/mol

**C/C(=C/S)CS.FCNN=S**
1. C=C(CS)C(S)SNNCF; Ea = 77 ± 3 kJ/mol   reaction energy -56 ± 3 kJ/mol  (addition)
2. C/C(=C/S)C(S)SNNCF; Ea = 105 ± 3 kJ/mol   reaction energy -72 ± 3 kJ/mol  (addition)

**COCC(=N)C(C)(N)O**
1. COCC(=N)C(C)=O.N; Ea = 162 ± 3 kJ/mol   reaction energy 42 ± 3 kJ/mol  (loss of ammonia)
2. COCC(=N)C(C)=N.O; Ea = 239 ± 3 kJ/mol   reaction energy 52 ± 3 kJ/mol  (loss of water)
3. [CH2-]C([NH3+])(O)C(=N)COC; Ea = 290 ± 3 kJ/mol   reaction energy 258 ± 3 kJ/mol  ([1,3] hydrogen shift)

**C=C=NC1O/C1=C/N**
1. C=C=[N+]=C/C([O-])=C\N; Ea = 83 ± 9 kJ/mol   reaction energy -43 ± 2 kJ/mol  (ring opening)
2. C=C=N/C=C1/OC1N; Ea = 83 ± 9 kJ/mol   reaction energy -33 ± 2 kJ/mol  ([1,3] shift of a group)
3. N#CC/C(C=O)=C\N; Ea = 190 ± 2 kJ/mol   reaction energy -310 ± 2 kJ/mol
4. N#CCOC=C=CN; Ea = 236 ± 2 kJ/mol   reaction energy -111 ± 2 kJ/mol
5. C=C/N=C\C(=O)C=N; Ea = 240 ± 3 kJ/mol   reaction energy -156 ± 2 kJ/mol
6. C=C=NC(O)C#CN; Ea = 293 ± 2 kJ/mol   reaction energy -26 ± 2 kJ/mol

**CO[C@@](C)(N)[C@]1(O)[C@H](C)[C@@H]1O**
1. COC(C)(N)/C(O)=C(/C)CO; Ea = 277 ± 3 kJ/mol   reaction energy -33 ± 3 kJ/mol
2. C.COC(=N)[C@]1(O)[C@H](C)[C@@H]1O; Ea = 406 ± 3 kJ/mol   reaction energy 33 ± 3 kJ/mol  (loss of methane)

**[SiH3]N1C=CNC=C1**
1. [SiH3][NH+]1C=C[N-]C=C1; Ea = 236 ± 2 kJ/mol   reaction energy 155 ± 2 kJ/mol  (hydrogen shift)
2. [SiH4].c1cnccn1; Ea = 302 ± 2 kJ/mol   reaction energy 32 ± 2 kJ/mol
3. [SiH3][N+]1=CCN=C[CH-]1; Ea = 319 ± 9 kJ/mol   reaction energy 67 ± 2 kJ/mol  ([1,2] hydrogen shift)
4. C#C.N=C/C=N/[SiH3]; Ea = 337 ± 2 kJ/mol   reaction energy 207 ± 2 kJ/mol  (retro-[4+2] cycloaddition)

**C=C(O)OC(C)(O)CC=O**
1. CC(=O)CC=O.CC(=O)O; Ea = 103 ± 2 kJ/mol   reaction energy -65 ± 2 kJ/mol  (loss of acetic acid)
2. C/C(O)=C\C=O.CC(=O)O; Ea = 150 ± 2 kJ/mol   reaction energy -51 ± 2 kJ/mol  (loss of acetic acid)
3. C=C(O)OC(C)=O.C=CO; Ea = 160 ± 2 kJ/mol   reaction energy 48 ± 2 kJ/mol
4. C=C(O)O.CC(=O)CC=O; Ea = 215 ± 2 kJ/mol   reaction energy 48 ± 2 kJ/mol
5. CC(=O)OC(C)(O)CC=O; Ea = 220 ± 2 kJ/mol   reaction energy -109 ± 2 kJ/mol  ([1,3] hydrogen shift)
6. C=C(O)O[C@@]1(C)C[C@H](O)O1; Ea = 243 ± 2 kJ/mol   reaction energy 41 ± 2 kJ/mol
7. CC1(O)CCOCC(=O)O1; Ea = 254 ± 2 kJ/mol   reaction energy -63 ± 2 kJ/mol

**CCC(Cl)NC.O=CC1=[PH]=C1F**
1. CCC(Cl)[NH+](C)/C(=C/[O-])C(F)=P; Ea = 89 ± 4 kJ/mol   reaction energy -49 ± 4 kJ/mol
2. CCC(Cl)[NH+](C)C1(C=O)P[C-]1F; Ea = 128 ± 4 kJ/mol   reaction energy 87 ± 4 kJ/mol  (addition)
3. CC[C@@H](Cl)NC[C@@]1(F)P/C1=C/O; Ea = 202 ± 4 kJ/mol   reaction energy -127 ± 4 kJ/mol  (addition)
4. CN[C@@H](Cl)[C@H](C)[C@]1(F)P/C1=C/O; Ea = 241 ± 4 kJ/mol   reaction energy -135 ± 4 kJ/mol  (addition)
5. CN[C@@H](Cl)CC[C@]1(F)P/C1=C/O; Ea = 260 ± 4 kJ/mol   reaction energy -125 ± 4 kJ/mol  (addition)

**CC1(O)C=CC=C=C1N=O**
1. CC(=O)/C=C\C=C=C=NO; Ea = 41 ± 9 kJ/mol   reaction energy -118 ± 9 kJ/mol
2. C[C@@]1(O)C#C[C@H](N=O)C=C1; Ea = 118 ± 9 kJ/mol   reaction energy 37 ± 9 kJ/mol  ([1,3] shift of a group)
3. C[C@@]12O[C@@H]1CC=C=C2N=O; Ea = 289 ± 9 kJ/mol   reaction energy 34 ± 9 kJ/mol